Computed barriers for different R in [R][CH-]C#N (electronic energies, gas phase; closed-shell steps only; lowest routes found; machine-learned potential, ±0.6 kcal/mol)

R = hydroxy: N#C[CH-]O → [NH-]C#CO

| R | barrier relative to R = H (kcal/mol) | reaction energy (kcal/mol) |
|---|---|---|
| amino | -0.7 | 30.4 |
| chloro | -2.2 | 30.1 |
| H | 0.0 | 28.7 |
| bromo | -3.0 | 29.2 |
| cyano | -2.2 | 27.6 |
| dimethylamino | -3.9 | 27.3 |
| trimethylsilyl | -3.5 | 23.9 |
| 4-fluorophenyl | 5.2 | 35.2 |
| isopropenyl | 6.1 | 34.8 |
| dimethylphosphino | 0.4 | 29.1 |
| isopropyl | 0.6 | 28.8 |
| trifluoromethoxy | -0.1 | 32.3 |
| silyl | -3.4 | 24.1 |
| difluoromethyl | 4.2 | 32.5 |
| methyl | 0.0 | 27.9 |
| hydroxy | -1.9 | 31.0 |
| tert-butyl | 0.4 | 28.6 |
| fluoro | -0.4 | 33.2 |
| trifluoromethyl | 1.3 | 30.0 |
| fluoromethyl | 5.9 | 34.1 |
| propynyl | -3.0 | 26.9 |
| ethynyl | -2.6 | 27.5 |
| 2-furyl | 1.8 | 33.5 |
(R = H: 93.2 kcal/mol)